Calculated relative energies of isomers, kcal/mol (gas phase, electronic energies; best shapes found; machine-learned potential, ±0.6 kcal/mol)

Bc1coc(C=C)c1  0
BC1=C[C@@H]2C[C@H]1C2=O  23
BC1=COC2=CCC12  44
BC1=CCC#COC1  76
BC1=CO[C@@H]2[C@@H]3C[C@@]123  86